Loss of methanol, calculated (gas phase, no zero-point energy; closed-shell steps only; from a machine-learned potential, ±2 kJ/mol)

(barrier; kJ/mol)
COC(N)ONCN | CO.N=CONCN | 226
C=C[C@H](OC)[C@@H](C)OC(C)C | C=C/C=C(/C)OC(C)C.CO | 314
CO[C@H](O)[C@H](C)F | C/C(F)=C/O.CO | 318
COC/C=C\CCl | C=C=CCCl.CO | 323
CCC(CCO)[SiH2]S | C=C(CC)[SiH2]S.CO | 357
N#C[C@H](CS)C[C@@](F)(S)CO | CO.N#CC(CS)CC(F)=S | 357